Calculated barriers (gas phase, no zero-point energy; closed-shell steps only; ±3 kJ/mol)

Reactant: C/C(CN)=C1\CCC1N
Product: C=C(C)C1=C(N)CC1.N
Barrier: 255 kJ/mol

Reactant: C/C(CN)=C1\CCC1N
Product: C[C@]1([C@@H]2CC[C@H]2N)CN1
Barrier: 327 kJ/mol

Reactant: C/C(CN)=C1\CCC1N
Product: C[C@H](CN)[C@@]12CC[C@@H]1N2
Barrier: 361 kJ/mol

Reactant: C/C(CN)=C1\CCC1N
Product: CC/C(C=N)=C(\C)CN
Barrier: 365 kJ/mol